Easiest reactions found, calculated (electronic energies, gas phase; relative to the pair in contact; products in contact; closed-shell steps only; from a machine-learned potential, ±0.5 kcal/mol)

reaction, barrier, reaction energy (kcal/mol)
O=CS.[Cl-]>>S.[C-]#[O+].[Cl-],23.3,+0.9
CC(C)(C)C=O.[Br-]>>CBr.CC(C)=C[O-],58.9,+53.2
CC(C)(C)C=O.[Br-]>>CC([O-])C(C)(C)Br,68.1,+44.8